Isomers by computed energy, kcal/mol (gas phase, no zero-point energy; best shapes found; from a machine-learned potential, ±0.6 kcal/mol)

isomer,energy
C=C(C=O)C(=O)Cl,0.0
O=C=C(Cl)CC=O,17.3
O=C1O[C@@H]2C[C@]12Cl,24.5

---

isomer,energy
C=CNC(=C)C(C)OC,0.0
C=C/N=C(/C)C(C)OC,0.8
C/C=C(C)/N=C\COC,5.2

---

isomer,energy
C[C@@]1(N)CCC[C@@H](F)C1=O,0.0
CC(=N)[C@@]1(O)CCC[C@H]1F,5.1
CCCC(F)C(=O)C(C)=N,15.3

---

isomer,energy
C/N=C1\NCN=C1C,0.0
CC1=NCC12NN2C,64.4
C/N=C(\C)C1=NN1C,70.6
C=N/C(C)=C1\NN1C,73.3

---

isomer,energy
CBOC(O)C[SiH3],0.0
BOC(C)(O)C[SiH3],7.4
C[BH2-]OC(=[OH+])C[SiH3],18.6